Computed reactions and barriers (electronic energies, gas phase; products apart)

reactant: CCOCC(C)([OH:1])[C:2](C)=[O:3]
product: CCOC[C@@]1(C)[O:1][C@@:2]1(C)[OH:3]
bonds: broken O1-H4; formed O1-C2, O3-H4
barrier: 221 ± 2 kJ/mol
reaction energy: 81 ± 2 kJ/mol

reactant: CCOCC(C)(O)C([CH3:1])=[O:2]
product: CCOCC(C)(O)C(=[CH2:1])[OH:2]
bonds: broken C1-H3; formed O2-H3
barrier: 315 ± 2 kJ/mol
reaction energy: 65 ± 2 kJ/mol

reactant: CCO[CH2:1][C:2](C)(C(C)=O)[OH:3]
product: CCO/[CH:1]=[C:2](\C)C(C)=O.[OH2:3]
bonds: broken C1-H4, C2-O3; formed O3-H4
barrier: 317 ± 2 kJ/mol
reaction energy: 41 ± 2 kJ/mol

reactant: CCOC[C:1](O)([CH3:2])[C:3](C)=O
product: CCOC[C:1](O)=[CH2:2].C[CH:3]=O
bonds: broken C1-C3, C2-H4; formed C3-H4
barrier: 356 ± 2 kJ/mol
reaction energy: 123 ± 2 kJ/mol

reactant: CCOC[C:1](C)(O)[C:2](=O)[CH3:3]
product: CCOC[C:1](C)(O)[CH2:3][CH:2]=O
bonds: broken C1-C2, C3-H4; formed C1-C3, C2-H4
barrier: 383 ± 9 kJ/mol
reaction energy: 27 ± 2 kJ/mol